Addition: 15 computed examples (gas phase, no zero-point energy; relative to separate molecules; closed-shell steps only)

barrier, reaction energy in kJ/mol
C=C=CN(C)C.C=P | CPCC#CN(C)C | 61 ± 2 | -116 ± 2
BO.C=C=CCCl | C=CC(BO)CCl | 63 ± 2 | -185 ± 2
CC1CPC1=S.SC1COCS1 | C[C@H]1CP[C@@]1(S)S[C@@H]1COCS1 | 79 ± 4 | -81 ± 4
C=C=CC=C.CBC | C=C(/C=C\C)B(C)C | 97 ± 2 | -191 ± 2
C=C1C=NC1S.S=C=C1NN1 | C[C@]1(C(=S)C2=NN2)C=N[C@H]1S | 108 ± 4 | -163 ± 3
ClCC1=NCC1.O=C(F)N1CS1 | OC(F)(N1CS1)N1CC/C1=C/Cl | 124 ± 4 | -16 ± 4
C#CC=C=C.CN(C)C | C#C/C=C/CCN(C)C | 147 ± 3 | -155 ± 3
C#CN(C)CC.C[SiH](C)O | CCN(C)[C]CO[SiH](C)C | 149 ± 3 | 11 ± 3
C=C=CCC.O=CO | CCC#CCC(O)O | 159 ± 2 | -19 ± 1
C=C=CCl.C=CO | CC(O)CC#CCl | 164 ± 2 | -87 ± 2
C=C=CC(C)C.c1c[nH]cn1 | C=C(C=C(C)C)C1CNC=N1 | 181 ± 3 | -73 ± 3
C=C=Cc1ccccc1.[SiH4] | C=C=CC1=CCC=CC1[SiH3] | 197 ± 3 | 11 ± 3
C=C=CCl.CO | CO/C(C)=C/Cl | 199 ± 2 | -153 ± 2
C=C=C.Oc1ccccc1 | C#CCC1(O)C=CC=CC1 | 242 ± 2 | 45 ± 2
C=C=CC(=O)OC.CC(=O)O | C#C[C@H](O[C@@H](C)O)C(=O)OC | 255 ± 2 | 92 ± 2